Computed activation energies (electronic energies, gas phase; relative to separate molecules; ±0.8 kcal/mol)

reaction, barrier (kcal/mol)
BrC1=CNO1.N#CC1=NNC=C1 -> N#C[C@]1([C@@]2(Br)C=NO2)C=CNN1 | 31.3
BrC1=CNO1.N#CC1=NNC=C1 -> N#CC1=NN[C@H]([C@]2(Br)C=NO2)C1 | 33.4
BrC1=CNO1.N#CC1=NNC=C1 -> N#CC1=C[C@H]2NN1[C@@H]1NO[C@]21Br | 34.4
BrC1=CNO1.N#CC1=NNC=C1 -> N#CC1=NNC(N2C=C(Br)O2)C1 | 54.1